Addition, calculated (electronic energies, gas phase; relative to separate molecules; closed-shell steps only; from a machine-learned potential, ±0.8 kcal/mol)

(barrier, reaction energy; kcal/mol)
NNCOCS.[C-]#[N+]C(=S)SC>>CS/C(S)=N\[C]C(NN)OCS  60.8  5.6
C=CC(O)Cl.CNNC(C)=S>>CN/N=C(/C)SCCC(O)Cl  35.9  -18.9
O=C(F)C(O)Cl.O=C=C1N=N1>>O=C(OC(Cl)C(=O)F)C1=NN1  45.4  -29.8
C=C=CC1CS1.CNC(O)C=S>>CN[C@@H](C=S)OC/C=C\[C@H]1CS1  60.2  -22.5
BrOC1=C2CC21.CC(Cl)N(C)P>>C[C@@H](Cl)N(C)P[C@]12C[C@H]1[C@H]2OBr  41.0  -64.9
CN(S)OC#N.O=C(Br)PNO>>CN(S)O/C=N/P(NO)C(=O)Br  43.8  -33.4
C=CC(O)Cl.CNNC(C)=S>>C=C(NNC)S[C@@H](C)[C@@H](O)Cl  35.0  -9.0
CN(S)OC#N.NC1CC=NC1>>CN(S)O[C]NC1(N)CC=NC1  67.5  3.5
O=C(F)C(O)Cl.O=C=C1N=N1>>O=C(O/C(F)=C(/O)Cl)C1N=N1  31.4  -30.3
CC1=NCN=C1.OCC1N=C1F>>CC1=NCNC1N1C(F)=C1CO  39.0  24.3
O=C(F)C(O)Cl.O=C=C1N=N1>>O=C(OC(Cl)C(=O)F)C1N=N1  18.8  -56.5
N=C(Cl)C=O.O=C1CN=C1P>>N=C(Cl)C(O)N1CC(=O)C1=P  20.2  -22.4